Easiest reactions found, calculated (gas phase, no zero-point energy; products apart; closed-shell steps only)

Reactions of S=CC1(CC2CC2)CCCC1

| product | reaction energy (kcal/mol) | barrier (kcal/mol) |
|---|---|---|
| C=CCCSC=C1CCCC1 | -5.4 ± 0.8 | 63.0 ± 0.8 |
| C=CCCC1(C=S)CCCC1 | -5.4 ± 0.8 | 70.1 ± 2.2 |
| C/C=C/CC1(C=S)CCCC1 | -7.8 ± 0.8 | 70.5 ± 2.1 |
| C=C(C)CC1(C=S)CCCC1 | -7.6 ± 0.8 | 72.3 ± 2.1 |

Reactions of CC(/C=C/O)=C(\O)O[SiH2]CS

| product | reaction energy (kcal/mol) | barrier (kcal/mol) |
|---|---|---|
| C/C(=C/C(O)[SiH2]CS)C(=O)O | 4.9 ± 0.8 | 28.2 ± 0.8 |
| C[C@H](/C=C/O)[C@@]1(O)O[SiH2]CS1 | -13.8 ± 0.8 | 35.5 ± 0.8 |
| CC1=C[C@H](O)[C@]1(O)O[SiH2]CS | 7.3 ± 0.8 | 37.0 ± 0.8 |
| CC(=C=O)/C=C/O.O[SiH2]CS | 14.4 ± 0.8 | 48.7 ± 0.8 |
| CC1=C(O)O[Si@H](CS)[C@@H]1CO | -17.3 ± 0.8 | 50.0 ± 0.8 |
| C=S.CC(/C=C/O)=C(\O)O[SiH3] | 37.0 ± 0.8 | 67.8 ± 0.8 |

Reactions of CCN[C@H](C)[C@H](C)C=S

| product | reaction energy (kcal/mol) | barrier (kcal/mol) |
|---|---|---|
| C/C=N/[C@H](C)[C@H](C)CS | -9.5 ± 0.6 | 29.4 ± 0.6 |
| C/C=C(/C)C=S.CCN | 11.8 ± 0.6 | 49.8 ± 0.6 |
| C=CC(C)C=S.CCN | 19.9 ± 0.6 | 69.6 ± 0.6 |
| C=C.C[C@@H](N)[C@H](C)C=S | 19.2 ± 0.6 | 72.6 ± 0.6 |

Reactions of C/C=C(/C)C(C)(CC)CNF

| product | reaction energy (kcal/mol) | barrier (kcal/mol) |
|---|---|---|
| C/C=C(/C)C(C)(C=N)CC.F | -38.1 ± 0.8 | 48.0 ± 0.8 |

Reactions of CCCC(F)(F)NN=S

| product | reaction energy (kcal/mol) | barrier (kcal/mol) |
|---|---|---|
| CCCC(F)(F)/N=N/S | 1.9 ± 0.6 | 31.4 ± 0.7 |
| CCC=C(F)F.N=[NH+][S-] | 40.3 ± 0.6 | 58.7 ± 0.6 |
| CCC/C(F)=N\N=S.F | 24.3 ± 2.1 | 58.9 ± 0.6 |
| CC/C=C(\F)NN=S.F | 23.8 ± 0.6 | 64.5 ± 0.7 |
| CCC=C(F)F.N=NS | 33.0 ± 0.6 | 65.6 ± 0.6 |

Reactions of SCOC1=C=NC=C1

| product | reaction energy (kcal/mol) | barrier (kcal/mol) |
|---|---|---|
| c1cc2c([n-]1)[SH+]CO2 | -35.0 ± 2.1 | 1.3 ± 2.1 |
| C1=NC2SCOC2=C1 | -75.2 ± 2.1 | 7.9 ± 2.1 |

Reactions of O=C(O)C1NCCO1

| product | reaction energy (kcal/mol) | barrier (kcal/mol) |
|---|---|---|
| C1=NCCO1.O.[C-]#[O+] | 20.2 ± 0.6 | 59.9 ± 0.6 |
| O=C(O)/C=[NH+]/CC[O-] | 57.1 ± 0.6 | 63.2 ± 2.1 |
| O=C(O)/C=N/CCO | 6.8 ± 0.6 | 65.0 ± 0.6 |
| O=CCNC=C(O)O | 21.9 ± 0.6 | 73.2 ± 0.6 |
| O=C1OCCNC1O | 3.4 ± 0.6 | 73.3 ± 0.6 |
| OC1(O)C2OCCN21 | 35.2 ± 0.6 | 75.4 ± 0.6 |
| C=NC(OC)C(=O)O | 16.7 ± 0.6 | 106.2 ± 0.6 |

Reactions of CN1CCN(S)C2(C1)N[SiH2]2

| product | reaction energy (kcal/mol) | barrier (kcal/mol) |
|---|---|---|
| CN1CCN=C(N[SiH2]S)C1 | -68.8 ± 0.7 | 41.5 ± 0.8 |
| CN(CCNS)CC1=N[SiH2]1 | 15.4 ± 0.7 | 54.4 ± 0.7 |
| CN1CC[NH+]([S-])C2(C1)N[SiH2]2 | 7.2 ± 0.7 | 56.2 ± 0.7 |
| CN(C)CCN(S)C1=N[SiH2]1 | 10.5 ± 0.7 | 97.6 ± 0.7 |